Calculated relative energies of isomers, kJ/mol (gas phase, no zero-point energy; best shapes found)

CC1=NCC(F)N1C  0
C/N=C(\C)N/C=C/F  104 ± 2
C/N=C(C)/N=C\CF  111 ± 2
C=C1[N-]CC(F)[NH+]1C  246 ± 2

---

CO/C=C1/[C@@H](C(=N)P)[C@H]1C  0
COC#CC(C)CC(N)=P  1 ± 3
CO[C][C@@H]1PC(N)=C[C@H]1C  13 ± 3
COC#CC(C)/C=C(/N)P  38 ± 3
COC#CC(C)/C=C(/[NH3+])[PH-]  196 ± 3
CO[C][C@@]12[C@@H](C)[C@@H]1[C@@]2(N)P  234 ± 3

---

CN(N)[C@@H]1[C@@H](Cl)C[C@@H](O)N1C  0
C=N[C@@H]([C@@H](Cl)CCO)N(C)N  59 ± 3
CN(N)[C@@H]1[C@@H](Cl)CCON1C  141 ± 3

---

C=C(C)C1=NCC1=O  0
C=NCC(=O)C#CC  81 ± 2
CC1=C2C(=O)CN2C1  168 ± 2
C=C1CN2CC(O)=C12  244 ± 2

---

N=C1CC(=C=S)C1  0
CC(=C=S)C1=NC1  51 ± 2
S=C=CCC1=NC1  76 ± 2
N=C1CC#CSC1  93 ± 2
SC#CCC1=NC1  131 ± 2
S=C=C1CC12CN2  147 ± 2
SC#CCC1=CN1  272 ± 2

---

C=C1OC(=O)C1F  0
CC(=O)C(F)=C=O  9 ± 2
O=C1C=C(O)C1F  10 ± 2
O=C1CC(O)=C1F  14 ± 2
O=C1CC(=O)C1F  16 ± 2
O=C=C/C(O)=C/F  19 ± 2

---

CC(=S)C1=C(C)CCC1C  0
C=C/C(C(C)=S)=C(/C)CC  84 ± 3
C/C=C(/C(C)=S)C1(C)CC1  104 ± 3

---

O=C1C(S)=CN=C1F  0
OC1=C(F)N=CC1=S  26 ± 3
FC12N=CC(S)=C1O2  304 ± 9
FC1=C2OC2(S)C=N1  323 ± 9

---

CC(=O)CC(C)(C)N  0
C=C(O)CC(C)(C)N  32 ± 2
C=C(O)CC(C)CN  68 ± 2

---

OCC1(O)C=C(CF)OCN1  0
NCOC(=C=C(O)CO)CF  140 ± 3
NCOC(CF)C1=C(O)CO1  166 ± 3